Lowest calculated barriers found (gas phase, electronic energies; products apart; machine-learned potential, ±0.8 kcal/mol)

reaction, barrier, reaction energy (kcal/mol)
CNC#CN1C2C=CP1SC2>>C=S.CNC#Cn1cccp1  27  30
CNC#CN1C2C=CP1SC2>>CN[C][C@]12[C@H]3[C@@H]4CSP([C@H]31)N42  55  36
CNC#CN1C2C=CP1SC2>>C/N=C\[C]N1C2C=CP1SC2  70  10
CNC#CN1C2C=CP1SC2>>C=C1C=CP([S-])N1C=C=[NH+]C  73  6
C=CC(C=O)N(C)SN(C)C>>C/C=C/C=O.C=NSN(C)C  51  6